Retro-[2+2] cycloaddition, calculated (electronic energies, gas phase; products apart; closed-shell steps only)

barrier, reaction energy in kcal/mol
ClCC1=NOC1 | C=O.N#CCCl | 38 ± 2 | -30 ± 1
C[C@@]1(CF)C(=O)C[C@H]1Cl | C/C(=C\Cl)CF.C=C=O | 57 ± 1 | +26 ± 1
C/N=C1\C[C@@H](Cl)[C@@H]1C | C=CCl.CC=C=NC | 63 ± 1 | +34 ± 1
CN1CCC1(N)O | C/N=C(/N)O.C=C | 64 ± 1 | +7 ± 1
CC[C@@H]1OC[C@@H]1CO | C=O.CC/C=C\CO | 64 ± 1 | +13 ± 1
CCC1(CCS)[C@@H](C)S[C@@H]1C | C/C=C(/CC)CCS.CC=S | 67 ± 2 | +25 ± 1